[1,3] shift of a group, calculated (electronic energies, gas phase; closed-shell steps only; from a machine-learned potential)

(barrier; kcal/mol)
C=CN(CCl)/C(C)=N/N=C → C=N/N=C(\C)C/C=N/CCl: 62.7 ± 0.7
CO/C(O)=C\C(C)Cl → C/C=C\C(O)(Cl)OC: 31.4 ± 0.6
NC1(C=S)CO1 → NC1=CSOC1: 39.3 ± 2.0
C[C@]1(O)C(=C=O)[C@@H]1S → CC1=C(C(=O)O)C1S: 58.4 ± 0.6
CC(C)(C)C(N)/C=C/NO → CC(C)(C)[C@H](N)[C@@H](O)C=N: 45.2 ± 0.7
C/C=C1/CCC1(N)Cl → CC(Cl)C1=C(N)CC1: 26.8 ± 0.6